Easiest reactions found, calculated (gas phase, electronic energies; reactants and products apart; closed-shell steps only; machine-learned potential)

Reactions of CCO/N=C/C(C)=N

| product | barrier (kcal/mol) | reaction energy (kcal/mol) | kind |
|---|---|---|---|
| C=C.CC(=N)CN=O | 65.8 ± 0.6 | 39.0 ± 0.6 | loss of ethylene |
| C=C(N)/C=N/OCC | 69.2 ± 0.6 | 1.9 ± 0.6 | [1,3] hydrogen shift |
| C=C.CC(=N)/C=N/O | 71.8 ± 0.6 | 19.6 ± 0.6 | loss of ethylene |

* * *

Reactions of CC(=O)Cl.FOC1=CCC1

| product | barrier (kcal/mol) | reaction energy (kcal/mol) | kind |
|---|---|---|---|
| C=C(Cl)OC1CCC1=O.F | 3.4 ± 0.7 | -72.8 ± 0.7 |  |

* * *

Reactions of CCN1SC(N)=C1C.N=C/C=N/CS

| product | barrier (kcal/mol) | reaction energy (kcal/mol) | kind |
|---|---|---|---|
| CCN1SC(=N)[C@@]1(C)[C@H](N)/C=N/CS | 17.6 ± 1.0 | -25.4 ± 1.0 | addition |
| CCN1S[C@@](N)([C@@H](C=N)/N=C\S)[C@@H]1C | 34.8 ± 1.0 | -28.1 ± 1.0 | addition |
| CCN1SC(NC(C=N)NCS)=C1C | 44.5 ± 1.0 | -6.9 ± 1.0 | addition |

* * *

Reactions of N/C=C1\CC1CCl

| product | barrier (kcal/mol) | reaction energy (kcal/mol) | kind |
|---|---|---|---|
| C=C1[C@@H](CCl)[C@H]1N | 38.9 ± 2.1 | 4.8 ± 0.5 | [1,3] shift of a group |
| NC=C1CC(Cl)C1 | 50.0 ± 0.5 | -12.1 ± 0.5 |  |

* * *

Reactions of COCC#CCCCl

| product | barrier (kcal/mol) | reaction energy (kcal/mol) | kind |
|---|---|---|---|
| C=C=CCCCl.C=O | 49.5 ± 0.6 | 9.0 ± 0.6 | loss of formaldehyde |
| C=CC#CCOC.Cl | 61.9 ± 0.6 | 17.1 ± 0.6 | loss of hydrogen chloride |
| C=C=C=CCCl.CO | 70.8 ± 0.6 | 23.9 ± 0.6 | loss of methanol |
| COC=C=C1CC1.Cl | 75.4 ± 0.6 | 32.2 ± 0.6 | loss of hydrogen chloride |
| C=C=C(CCCl)OC | 75.7 ± 0.6 | -4.0 ± 0.6 | [1,3] shift of a group |

* * *

Reactions of [C-]#[N+]C(=C=O)C(=C)N

| product | barrier (kcal/mol) | reaction energy (kcal/mol) | kind |
|---|---|---|---|
| [C-]#[N+]C(=C=C)C(N)=O | 35.9 ± 0.6 | -7.9 ± 0.6 | [1,3] shift of a group |
| [C-]#[N+]C1(C=O)C=C1N | 66.6 ± 2.1 | 21.7 ± 0.6 |  |

* * *

Reactions of C/C(Br)=C\C1CC1(C)C

| product | barrier (kcal/mol) | reaction energy (kcal/mol) | kind |
|---|---|---|---|
| C=C(C)C/C=C/C(C)Br | 50.3 ± 0.6 | -6.1 ± 0.6 |  |
| C=C(Br)/C=C/CC(C)C | 62.6 ± 0.6 | -6.4 ± 0.6 |  |
| Br.C=C=CC1CC1(C)C | 66.8 ± 0.6 | 33.0 ± 0.7 | loss of hydrogen bromide |

* * *

Reactions of O=C1[C@H]2C[C@@H]12.OC1CC1=C=S

| product | barrier (kcal/mol) | reaction energy (kcal/mol) | kind |
|---|---|---|---|
| O[C@@H]1CC#CS[C@@H]2CC=C2O1 | 19.1 ± 0.8 | -41.9 ± 0.8 |  |
| O=C1C(=C=S)C[C@@H](O)[C@H]2C[C@@H]12 | 31.5 ± 1.0 | -87.2 ± 0.8 |  |
| O[C@@H]1C=C1C(=S)[C@]1(O)[C@@H]2C[C@@H]21 | 46.6 ± 0.8 | -6.4 ± 0.8 | addition |
| OC1=C(C(=S)[C@]2(O)[C@@H]3C[C@@H]32)C1 | 55.5 ± 1.0 | -6.6 ± 0.8 | addition |

* * *

Reactions of CCC(C)(C)C(Cl)C#CO

| product | barrier (kcal/mol) | reaction energy (kcal/mol) | kind |
|---|---|---|---|
| CCC(C)(C)C=C=C=O.Cl | 39.5 ± 0.7 | -0.6 ± 0.7 | loss of hydrogen chloride |
| CCC(C)(C)C(Cl)C=C=O | 61.2 ± 0.7 | -30.6 ± 0.7 |  |
| C[C@@H]1C(O)=C[C@H](Cl)C1(C)C | 65.7 ± 2.1 | -45.6 ± 0.7 |  |

* * *

Reactions of CO[Si](C)(C=O)C(C)=O

| product | barrier (kcal/mol) | reaction energy (kcal/mol) | kind |
|---|---|---|---|
| CO[SiH](C)C(C)=O.[C-]#[O+] | 39.8 ± 0.6 | -1.4 ± 0.6 | loss of carbon monoxide |
| CO[Si@@]1(C)O[C@H]1C(C)=O | 54.9 ± 0.6 | -18.4 ± 0.6 |  |
| C=C(O)[Si](C)(C=O)OC | 67.1 ± 0.6 | 5.7 ± 0.6 | [1,3] hydrogen shift |
| C=O.CC(=O)[SiH](C)C=O | 76.8 ± 0.6 | 50.3 ± 0.6 | loss of formaldehyde |

* * *

Reactions of C[C@@H](OCN)[C@@H](Cl)ON

| product | barrier (kcal/mol) | reaction energy (kcal/mol) | kind |
|---|---|---|---|
| C=N.C[C@@H](O)[C@@H](Cl)ON | 57.9 ± 0.6 | 17.2 ± 0.6 |  |

* * *

Reactions of C[C@@H]1NOC=C(Br)[C@H]1N=N

| product | barrier (kcal/mol) | reaction energy (kcal/mol) | kind |
|---|---|---|---|
| CC1C=C(Br)CON1.N#N | 15.8 ± 0.7 | -52.3 ± 0.7 | loss of nitrogen |